[R]C=N with hydrogen sulfide (addition): calculated barriers for 6 substituents R (electronic energies, gas phase; relative to separate molecules; closed-shell steps only; lowest routes found; machine-learned potential)

R = mercapto: N=CS.S → SCNS

| R | barrier (kJ/mol) | reaction energy (kJ/mol) |
|---|---|---|
| H | 254 ± 8 | -32 ± 1 |
| carboxy | 258 ± 9 | -33 ± 2 |
| isopropenyl | 277 ± 2 | -2 ± 2 |
| hydroxymethyl | 280 ± 8 | -12 ± 2 |
| mercapto | 285 ± 8 | -4 ± 1 |
| trimethylsilyl | 287 ± 2 | -28 ± 2 |